Lowest calculated barriers found (electronic energies, gas phase; products apart; closed-shell steps only; machine-learned potential, ±0.6 kcal/mol)

Start: COC/N=C(/Cl)CCl
  C=N/C(Cl)=C/Cl.CO   Ea = 59.6 kcal/mol, reaction energy 16.7 kcal/mol  (loss of methanol)
  C=N/C(Cl)=C\Cl.CO   Ea = 61.4 kcal/mol, reaction energy 21.8 kcal/mol  (loss of methanol)